Easiest reactions found, calculated (gas phase, electronic energies; relative to separate molecules; ±0.8 kcal/mol)

N=C=NC=O.O=C1OC1(Cl)Cl

| product | reaction energy (kcal/mol) | barrier (kcal/mol) | kind |
|---|---|---|---|
| N=C1OC(=O)C(Cl)(Cl)N1C=O | -61.5 | 12.3 |  |
| O=CN=C=NC(Cl)(Cl)C(=O)O | -40.3 | 13.0 |  |